Calculated relative energies of isomers, kJ/mol (electronic energies, gas phase; best shapes found; machine-learned potential, ±2 kJ/mol)

C=C1C=NC(C)(F)C1 < CC1=NC=C(CF)C1 < CC1=CC(CF)C=N1 ≈ CC1C=C(CF)C=N1 < C=C1CC(CF)C=N1 < C=C1CC(CF)=CN1
0, 14, 25, 25, 34, 46

CC(C)CC(N)=O < CC(C)CC(=N)O < CC(C)/C=C(\N)O < C[C@@H]1C[C@](N)(O)C1 < C[C@@H]1C[C@@](N)(O)C1 < CC1(C)CC1(N)O
0, 46, 102, 120, 123, 146

Sc1cc(CCl)on1 < S=c1cc(CCl)o[nH]1 < O=C(CCl)C1N=C1S < SC1=C/C(=C\Cl)ON1 < [O-]/C(=C\C1=N[SH+]1)CCl < SC1=C/C(=C\Cl)[OH+][N-]1
0, 32, 51, 114, 139, 298

NCN=C=CC(=O)CF < NCc1cc(CF)on1 < NC/C(C=C=CF)=N/O
0, 12, 199

COC(O)/C(C)=N\N < C=C(NN)C(O)OC < CO/C=C(/CO)NN < CO[C@]1(NN)C[C@H]1O
0, 39, 79, 99

CCC(=O)/C=C/Cl < C/C=C(O)\C=C\Cl < C[C@H]1C(=O)[C@@H]1CCl
0, 40, 102